C=CC(=C)C with 5 partners: lowest computed barriers found (gas phase, electronic energies; relative to separate molecules; from a machine-learned potential)

| partner | products | barrier (kcal/mol) | reaction energy (kcal/mol) |
|---|---|---|---|
| formonitrile oxide | C=CC1(C)CC=NO1 | 12.3 ± 0.6 | -43.4 ± 0.6 |
| methylenetrimethylphosphorane | C=CC1(C)CCP1(C)(C)C | 19.1 ± 0.7 | -6.5 ± 0.7 |
| isoprene | C=C(C)C1CCC=C(C)C1 | 21.3 ± 0.4 | -39.8 ± 0.4 |
| silane | C/C=C(/C)C[SiH3] | 33.2 ± 0.4 | -29.2 ± 0.4 |
| ethanol | CC(C)=CCC(C)O | 49.8 ± 2.0 | -25.0 ± 0.3 |